Reactions found by calculation (electronic energies, gas phase; products apart; closed-shell steps only; ±2 kJ/mol)

CC1=N[O:1][C@:2](C)([OH:3])[C@@H]1C>>C/C(=N/[OH:1])C(C)[C:2](C)=[O:3]
broken O1–C2, O3–H4; formed O1–H4
ΔE = 29 kJ/mol, barrier 179 kJ/mol

C[C@@H]1[C:1](C)=N[O:2][C@:3]1(C)[OH:4]>>C[C@H]([C@@H:1](C)N=[O:2])[C:3](C)=[O:4]
broken O2–C3, O4–H5; formed C1–H5
ΔE = 102 kJ/mol, barrier 237 kJ/mol

CC1=NO[C@:1]([CH3:2])([OH:3])[C@@H]1C>>CC1=NO[C:1](=[O:3])C1C.[CH4:2]
broken C1–C2, O3–H4; formed C2–H4
ΔE = 8 kJ/mol, barrier 351 kJ/mol


N[CH:1](C(CCl)=[O:3])[SiH3:2]>>N/[CH:1]=C(\CCl)[O:3][SiH3:2]
broken C1–Si2; formed Si2–O3
ΔE = -57 kJ/mol, barrier 117 kJ/mol

N[CH:1]([SiH3])C(CCl)=[O:2]>>N/[C:1]([SiH3])=C(\CCl)[OH:2]
broken C1–H3; formed O2–H3
ΔE = 28 kJ/mol, barrier 258 kJ/mol

NC([SiH3])C(=[O:1])[CH2:2]Cl>>NC([SiH3])/C([OH:1])=[CH:2]\Cl
broken C2–H3; formed O1–H3
ΔE = 37 kJ/mol, barrier 272 kJ/mol

O=C(CCl)C([NH2:1])[SiH3:2]>>O=C(CCl)C1[NH:1][SiH2:2]1.[H:3][H:4]
broken N1–H3, Si2–H4; formed N1–Si2, H3–H4
ΔE = 129 kJ/mol, barrier 334 kJ/mol


C[C@:1]12CO[C@H:4]1[O:3]C=C[CH2:2]2>>C(C=[O:3])=[CH2:2].C[C:1]1=[CH:4]OC1
broken C1–C2, O3–C4
ΔE = 168 kJ/mol, barrier 229 kJ/mol

C[C@@:1]12CC=CO[C@@H:2]1[O:3][CH2:4]2>>C[C:1]1=[CH:2]OC=CC1.[O:3]=[CH2:4]
broken C1–C4, C2–O3
ΔE = 57 kJ/mol, barrier 252 kJ/mol

C[C@@:1]12CC=CO[C@@H:2]1[O:3][CH2:4]2>>C[C:1](C/C=C\O[CH:2]=[O:3])=[CH2:4]
broken C1–C2, O3–C4
ΔE = -37 kJ/mol, barrier 254 kJ/mol

C[C@@]12CO[C@@H:3]1[O:2]C=C[CH2:1]2>>CC1(/[CH:1]=C\C=[O:2])CO[CH2:3]1
broken C1–H4, O2–C3; formed C3–H4
ΔE = 58 kJ/mol, barrier 341 kJ/mol

C[C@@]12CC=[CH:1][O:2][C@@H:3]1OC2>>CC1(CC=[CH2:1])CO[C:3]1=[O:2]
broken C1–O2, C3–H4; formed C1–H4
ΔE = -59 kJ/mol, barrier 357 kJ/mol